Calculated reaction path (electronic energies, gas phase; machine-learned potential, ±0.8 kcal/mol)

COC(O)(COC(F)(F)F)C1CC1 → CO.O=C(COC(F)(F)F)C1CC1 (loss of methanol)

Start (Å)
C -0.38 -0.00 -0.33
O -0.11 -1.16 -1.06
O -1.65 -0.06 0.28
C -1.87 -1.10 1.22
C 0.77 0.16 0.66
C -0.42 1.25 -1.18
C 0.56 1.41 -2.31
C -0.90 1.19 -2.60
O 0.99 -1.06 1.37
C 1.92 -0.99 2.32
F 3.11 -0.59 1.86
F 2.07 -2.19 2.85
F 1.59 -0.14 3.31
H -0.87 -1.31 -1.64
H -1.46 -2.05 0.87
H -1.42 -0.86 2.19
H -2.94 -1.18 1.33
H 0.53 0.96 1.35
H 1.67 0.41 0.10
H -0.69 2.14 -0.62
H 1.21 0.57 -2.50
H 0.98 2.38 -2.48
H -1.19 0.24 -3.02
H -1.48 2.03 -2.95

Saddle point (Å), 41.9 kcal/mol above the start
C -0.07 -0.04 -0.57
O 0.04 -1.07 -1.37
O -1.62 -0.53 -0.09
C -1.97 -0.90 1.24
C 0.81 0.02 0.66
C -0.25 1.32 -1.17
C 0.60 1.61 -2.39
C -0.87 1.41 -2.53
O 0.96 -1.28 1.21
C 1.87 -1.38 2.18
F 3.10 -1.07 1.77
F 1.88 -2.63 2.62
F 1.59 -0.58 3.22
H -1.11 -1.30 -0.82
H -1.43 -1.77 1.57
H -1.76 -0.06 1.91
H -3.04 -1.09 1.25
H 0.41 0.70 1.41
H 1.78 0.40 0.32
H -0.43 2.13 -0.48
H 1.24 0.81 -2.73
H 1.00 2.61 -2.48
H -1.19 0.47 -2.97
H -1.50 2.26 -2.73

Product (Å), 1.8 kcal/mol from the start
C 0.61 0.23 -0.88
O 0.27 -0.78 -1.45
O -1.93 -0.81 0.43
C -2.37 -1.66 1.48
C 1.06 0.24 0.56
C 0.59 1.56 -1.53
C 0.70 1.59 -3.04
C -0.62 1.84 -2.41
O 1.11 -1.10 1.03
C 1.47 -1.22 2.32
F 2.70 -0.75 2.55
F 1.45 -2.50 2.63
F 0.65 -0.58 3.15
H -1.32 -1.30 -0.12
H -1.54 -2.03 2.07
H -3.02 -1.07 2.12
H -2.95 -2.50 1.10
H 0.35 0.83 1.13
H 2.05 0.70 0.63
H 1.00 2.38 -0.96
H 0.86 0.64 -3.51
H 1.24 2.43 -3.46
H -1.35 1.05 -2.45
H -1.00 2.85 -2.38

Changing bonds at start, saddle and product (Å; atoms numbered as listed): C1-O3 1.40, 1.69, 3.05; O2-H14 0.96, 1.30, 2.13; O3-H14 2.41, 1.17, 0.96


C=C(C)C(/C=N/C)CC → C=C.C=C(C)/C=C/NC (loss of ethylene)

Start (Å)
C -2.41 0.94 -0.69
C -1.34 1.05 0.10
C -1.41 1.71 1.45
C 0.02 0.50 -0.28
C 0.26 -0.75 0.53
N 1.11 -0.81 1.46
C 1.23 -2.08 2.16
C 0.21 0.21 -1.76
C 1.64 -0.19 -2.10
H -2.36 0.49 -1.67
H -3.37 1.33 -0.37
H -2.43 1.97 1.71
H -0.80 2.61 1.46
H -1.00 1.05 2.22
H 0.78 1.22 0.04
H -0.38 -1.61 0.26
H 0.54 -2.84 1.79
H 2.25 -2.44 2.08
H 1.03 -1.91 3.22
H -0.07 1.10 -2.33
H -0.47 -0.59 -2.07
H 2.34 0.60 -1.81
H 1.94 -1.09 -1.57
H 1.76 -0.37 -3.16

Saddle point (Å), 56.9 kcal/mol above the start
C -2.54 0.55 -0.29
C -1.53 1.13 0.38
C -1.74 2.34 1.24
C -0.15 0.59 0.35
C 0.11 -0.72 0.75
N 1.37 -1.13 0.74
C 1.61 -2.56 0.93
C 0.46 0.46 -1.57
C 1.69 -0.22 -1.68
H -2.38 -0.31 -0.93
H -3.55 0.93 -0.22
H -2.77 2.68 1.20
H -1.09 3.15 0.92
H -1.49 2.11 2.28
H 0.62 1.31 0.62
H -0.71 -1.44 0.83
H 0.87 -3.18 0.43
H 2.60 -2.80 0.55
H 1.60 -2.79 2.00
H 0.44 1.54 -1.68
H -0.44 -0.02 -1.96
H 2.59 0.37 -1.76
H 1.80 -0.73 -0.29
H 1.70 -1.18 -2.18

Product (Å), 26.8 kcal/mol from the start
C -2.99 0.32 0.66
C -1.91 1.06 0.95
C -2.04 2.45 1.51
C -0.53 0.59 0.73
C -0.15 -0.68 0.88
N 1.14 -1.17 0.74
C 1.29 -2.56 0.38
C 1.47 0.52 -2.28
C 2.61 -0.15 -2.41
H -2.90 -0.65 0.20
H -3.98 0.68 0.89
H -3.08 2.73 1.63
H -1.56 3.17 0.86
H -1.54 2.52 2.48
H 0.21 1.34 0.47
H -0.87 -1.43 1.21
H 0.96 -2.78 -0.64
H 2.34 -2.85 0.48
H 0.71 -3.17 1.07
H 1.45 1.60 -2.27
H 0.52 0.01 -2.16
H 3.56 0.36 -2.51
H 1.73 -0.55 0.20
H 2.63 -1.24 -2.42

Bond lengths, start to saddle to product (Å; atoms in order): C4-C8 1.53, 2.02, 3.61; C9-H23 1.09, 1.49, 2.78; N6-H23 3.15, 1.19, 1.01